Calculated relative energies of isomers, kcal/mol (gas phase, no zero-point energy; best shapes found; machine-learned potential)

CC1(Cl)OCCC1=O < C[C@@]1(Cl)OC=C[C@@H]1O < CC(=O)[C@H]1O[C@H]1CCl < C[C@@]1(Cl)OC[C@@H]2O[C@@H]21 < C=C(Cl)[C@H]1O[C@H]1CO
0, 12 ± 1, 26 ± 1, 29 ± 1, 41 ± 1

C=C1NCC(C=O)C1=O < O=CC1C[NH+]2CC2=C1[O-] < O=CC1C[NH+]2C=C2[C-]1O
0, 57 ± 1, 96 ± 1

CC(=C=S)C(=S)N(C)C < C=NC/C(S)=C(/C)C=S < CNCC(=S)C(C)=C=S < CC(=C=S)C1(S)CN1C < [CH2-]/[N+](C)=C(\S)C(C)=C=S < CC1=[C-][SH+]SC12CN2C < C[C@@H](C#[S+])[C@]1([S-])CN1C
0, 6 ± 1, 8 ± 1, 27 ± 1, 41 ± 1, 65 ± 1, 65 ± 2

C[C@@H](F)[C@@H](C)C(=O)C(=O)O < C/C(=C(/O)C(=O)O)C(C)F < C/C(F)=C(/C)C(O)=C(O)O < C[C@@H](F)[C@@]1(C)OC(O)=C1O
0, 3 ± 1, 30 ± 1, 49 ± 1

C1=NC=C2CC2C1 < C1=CCCC=NC=1 < C=CC=C=CN=C < C1=NCCC2C=C12 < C1=C2C=C2CCN1 < C1=[NH+][CH-]C2=CC2C1
0, 2 ± 1, 4 ± 1, 13 ± 1, 29 ± 1, 32 ± 1

C[C@H]1C[Si@H](Cl)C1 < C[C@@H]1C[Si@@]1(C)Cl < C=CC[SiH2]CCl < C[C@@H]1C[Si@H]1CCl
0, 8 ± 1, 40 ± 1, 51 ± 1